Dissociation, calculated barrier (gas phase, electronic energies; closed-shell steps only; machine-learned potential)

barrier in eV
CSC(C)N(C)C(C)C → C/C=[N+](\C)C(C)C.C[S-]: 1.79 ± 0.03
C=C(C)P(C)ON → C=C(C)[P-]C.[NH2+]=O: 2.45 ± 0.09
COCO/C(OC)=[O+]\C → C=[O+]C.COC(=O)OC: 0.71 ± 0.02
CN(C=O)C(C)(Cl)NN → C/C(=[NH+]/N)N(C)C=O.[Cl-]: 0.47 ± 0.03
CN/C(=C(/C)CS)C(N)Br → CN/C(C=[NH2+])=C(/C)CS.[Br-]: 0.71 ± 0.03
N/C(CS)=C(/Cl)ON1NS1 → N/C(CS)=C(\[O-])Cl.N1=[NH+]S1: 0.26 ± 0.03
C=CN(O)NOOC(N)O → C=CN(O)[NH+]=O.NC([O-])O: 0.93 ± 0.09